Computed activation energies (electronic energies, gas phase; ±3 kJ/mol)

Reactions of CN[C@@]1(C)SN(N)[C@@H]1C

| product | barrier (kJ/mol) |
|---|---|
| C/N=C(\C)C(C)N(N)S | 105 |
| C=C(NC)C(C)N(N)S | 138 |

Reactions of C[Si](C)(Cl)CCO

| product | barrier (kJ/mol) |
|---|---|
| C=C.C[Si](C)(O)Cl | 178 |
| C=C[Si](C)(C)Cl.O | 273 |
| C[Si](C)=CCO.Cl | 332 |
| C=[Si](C)CCO.Cl | 343 |
| C=O.C[Si](C)(C)Cl | 373 |

Reactions of C=C1CC=C(C=C=N)S1

| product | barrier (kJ/mol) |
|---|---|
| C=C1CC/C(=C\C#N)S1 | 156 |
| N=C1C=C=CCC(=S)C1 | 285 |
| C=c1cc/c(=C\C=N)s1 | 322 |
| C[C@@]12C[C@@H]1C(=C=C=N)S2 | 363 |